Loss of hydrogen: 6 computed examples (electronic energies, gas phase; products apart; closed-shell steps only; ±0.02 eV)

(reaction energy, barrier; eV)
CC(N)/C=C\CO → CC(N)/C=C\C=O.[H][H]: 1.06, 4.13
CN(C)/C=N/PN → CN(C)/C=N/P=N.[H][H]: 1.15, 3.53
C/C(N)=C(\N)CN → C=C(N)C(=N)CN.[H][H]: 1.08, 2.78
C[Si](C)(Cl)CO → C[Si](C)(Cl)C=O.[H][H]: 1.31, 4.07
C/C(N)=C(\N)CN → CC(=N)C(=N)CN.[H][H]: 0.97, 3.95
C[C@H](O)O[C@@H](O)Br → CC(=O)OC(O)Br.[H][H]: 0.54, 4.03